Easiest reactions found, calculated (gas phase, electronic energies; products apart; closed-shell steps only; ±0.6 kcal/mol)

Reactant: C/C=C(/CC)SCN(C)O
Product: CCC1(CC)ON(C)CS1
Barrier: 57.8 kcal/mol
Reaction energy: -11.8 kcal/mol

Reactant: C/C=C(/CC)SCN(C)O
Product: C/C=C(/CC)S/C=N\C.O
Barrier: 60.3 kcal/mol
Reaction energy: -27.1 kcal/mol

Reactant: C/C=C(/CC)SCN(C)O
Product: C=NCS/C(=C\C)CC.O
Barrier: 61.6 kcal/mol
Reaction energy: -20.4 kcal/mol

Reactant: C/C=C(/CC)SCN(C)O
Product: C/C=C(/CC)S/C=N/C.O
Barrier: 62.6 kcal/mol
Reaction energy: -26.4 kcal/mol

Reactant: C/C=C(/CC)SCN(C)O
Product: CC=C=CC.CN(O)CS
Barrier: 85.2 kcal/mol
Reaction energy: 34.3 kcal/mol

Reactant: C/C=C(/CC)SCN(C)O
Product: C/C=C(/CC)SC.CN=O
Barrier: 101.5 kcal/mol
Reaction energy: 22.6 kcal/mol

* * *

Reactant: CC1=CC(C#CF)C1
Product: C=C(C)/C=C/C#CF
Barrier: 31.8 kcal/mol
Reaction energy: -12.4 kcal/mol

Reactant: CC1=CC(C#CF)C1
Product: C=C(C)/C=C\C#CF
Barrier: 38.8 kcal/mol
Reaction energy: -10.6 kcal/mol

Reactant: CC1=CC(C#CF)C1
Product: C=C1C[C@@H]2/C(=C\F)[C@H]12
Barrier: 56.9 kcal/mol
Reaction energy: -10.1 kcal/mol

* * *

Reactant: CC/N=C/C(C)(F)N=O
Product: C/C=N/[C@@H]1N(O)[C@]1(C)F
Barrier: 55.5 kcal/mol
Reaction energy: 3.1 kcal/mol

Reactant: CC/N=C/C(C)(F)N=O
Product: C/C=N\[C@@H]1N(O)[C@@]1(C)F
Barrier: 66.1 kcal/mol
Reaction energy: 6.9 kcal/mol

Reactant: CC/N=C/C(C)(F)N=O
Product: CCN=C=C(C)N=O.F
Barrier: 71.3 kcal/mol
Reaction energy: 13.0 kcal/mol

Reactant: CC/N=C/C(C)(F)N=O
Product: C=C(/C=N/CC)N=O.F
Barrier: 73.3 kcal/mol
Reaction energy: 12.4 kcal/mol

* * *

Reactant: C[C@@H]1SN[C@@H]1O
Product: CC(C=O)SN
Barrier: 38.5 kcal/mol
Reaction energy: -11.1 kcal/mol

Reactant: C[C@@H]1SN[C@@H]1O
Product: CC=S.N=CO
Barrier: 57.6 kcal/mol
Reaction energy: 0.0 kcal/mol

Reactant: C[C@@H]1SN[C@@H]1O
Product: C[C@@H](O)[C@H]1NS1
Barrier: 69.6 kcal/mol
Reaction energy: 3.5 kcal/mol

* * *

Reactant: N#CC#CC1(Cl)CCC1
Product: N#CC(Cl)=C=C1CCC1
Barrier: 60.4 kcal/mol
Reaction energy: 5.0 kcal/mol

* * *

Reactant: C[C@@]12PSC[C@@H]1N[C@H]2S
Product: C[C@@]12PSC[C@@H]1[NH2+][C@H]2[S-]
Barrier: 27.9 kcal/mol
Reaction energy: 14.5 kcal/mol

Reactant: C[C@@]12PSC[C@@H]1N[C@H]2S
Product: C[C@H]1PSC[C@@H]1NC=S
Barrier: 68.9 kcal/mol
Reaction energy: -18.2 kcal/mol